Retro-[4+2] cycloaddition, calculated (gas phase, no zero-point energy; products apart; closed-shell steps only; ±0.6 kcal/mol)

(barrier, reaction energy; kcal/mol)
- ClCC1CC=COC1 → C=CC=O.C=CCCl: 56.4, 29.3
- C=C1BNSC=C1CN → B=N.C=C=C(C=S)CN: 69.4, 52.7
- C=C[C@H]1C=NC[C@H](C)O1 → C=C/C=C/N=C.CC=O: 50.3, 21.4
- CC1(CBr)C=CNCO1 → C/C(=C/C=N)CBr.C=O: 40.6, 26.6
- CC1CNC=NC1=S → C=CC.N=CN=C=S: 61.5, 29.5
- CC1=C=NCCC1Br → C=CBr.C=NC#CC: 50.3, 29.2